Loss of hydrogen fluoride: 14 computed examples (gas phase, no zero-point energy; products apart; closed-shell steps only; machine-learned potential, ±0.6 kcal/mol)

(barrier, reaction energy; kcal/mol)
C[C@@]1(F)C[C@@H]1CBr>>CC1=CC1CBr.F  74.8  34.7
C/C=C(/CCF)SC>>C=C/C(=C/C)SC.F  63.6  9.7
C#CC(N)(F)NCN>>C#CC(=N)NCN.F  20.7  3.8
C[C@@]1([C@@](O)(F)Cl)CO1>>CC1(C(=O)Cl)CO1.F  45.8  4.4
C=C(CC)C(F)([SiH3])/C=N/CO>>C=C(CC)C(=[SiH2])/C=N/CO.F  74.1  20.4
C=C(Cl)C(F)(CC)CCNC>>C=C(Cl)/C(=C\C)CCNC.F  60.9  14.7
CC/C(OC)=C(/F)NO>>CCC(=C=NO)OC.F  54.9  13.1
CC1=C(CO)CCC1F>>CC1=C(CO)CC=C1.F  54.1  10.7
C=C([C@@H](O)F)[C@@H](F)S>>C=C(C=S)C(O)F.F  47.2  9.4
C#CC(N)(F)NCN>>C#C/C(N)=N/CN.F  29.3  4.7
C=C([C@@H](O)F)[C@@H](F)S>>C=C(C=O)C(F)S.F  42.1  7.0
CS[C@@H](O)[C@H](N)F>>CS/C(O)=C\N.F  73.2  15.3
C[C@@H](F)[C@H](O)Br>>C=CC(O)Br.F  64.2  16.6
C=C(F)C(C)(O)Br>>C#CC(C)(O)Br.F  74.4  29.5